Easiest computed reactions found for N#CCF, by partner (gas phase, no zero-point energy; reactants and products apart)

| partner | products | barrier (kcal/mol) | reaction energy (kcal/mol) |
|---|---|---|---|
| 2-methoxybutadiene | COC1=CCN=C(CF)C1 | 25.4 ± 0.7 | -28.3 ± 0.7 |
| borane | BF.CC#N | 46.7 ± 0.4 | -64.3 ± 0.3 |
| N,N-dimethylvinylamine | CC(N=C=CF)N(C)C | 35.2 ± 0.7 | 9.9 ± 0.6 |
| dimethylamine | CNC.N=C=CF | 40.2 ± 0.5 | 30.3 ± 0.5 |
| formonitrile oxide | FCc1ncno1 | 12.3 ± 0.5 | -54.6 ± 0.5 |
| vinyl alcohol | N=C(CF)CC=O | 21.4 ± 0.5 | -20.3 ± 0.5 |